Lowest calculated barriers found (electronic energies, gas phase; products apart)

product, barrier, reaction energy (kcal/mol)

CC#CC(O)(N=O)OC
CC#CC(=O)OC.N=O	40.0 ± 0.7	2.5 ± 2.1
C=O.CC#C/C(O)=N/O	43.4 ± 0.6	-8.7 ± 0.6
C=O.CC#C/C(O)=N\O	45.6 ± 0.6	-5.2 ± 0.6
C=O.CC=C=C(O)N=O	47.6 ± 0.7	10.2 ± 0.6
C=C=C1N(O)C1(O)OC	53.1 ± 0.6	20.1 ± 0.6